Computed reactions and barriers (gas phase, no zero-point energy; products apart, ions in contact)

C=CC[O:1][O:2]NC(=C)OC → C=C([NH+]=[O:2])OC.C=CC[O-:1] (dissociation): broken O1–O2; Ea = 16.0 ± 2.1 kcal/mol, ΔE -7.8 ± 0.7 kcal/mol

C=C(OC)[NH:6][O:5][O:4][CH2:3][CH:2]=[CH2:1] → C=C(OC)[N:6]=[O:5].[CH3:1][CH2:2][CH:3]=[O:4] (fragmentation): broken C3–H7, O4–O5, N6–H8; formed C1–H8, C2–H7; Ea = 48.4 ± 0.7 kcal/mol, ΔE -44.2 ± 0.7 kcal/mol

COC([NH:3]OOC[CH:2]=[CH2:1])=[CH2:4] → COC1=[N:3]OOC[CH:2]([CH3:1])[CH2:4]1 (rearrangement): broken N3–H5; formed C1–H5, C2–C4; Ea = 51.5 ± 0.7 kcal/mol, ΔE -32.6 ± 0.7 kcal/mol

CCNC(=[C:1]=O)[N:2](CC)[O:3]C → CCN/C([C:1](=O)[O:3]C)=[N:2]\CC ([1,3] shift of a group): broken N2–O3; formed C1–O3; Ea = 29.0 ± 0.8 kcal/mol, ΔE -70.6 ± 0.8 kcal/mol